Substituent effects on [R]CC(=O)OC with hydrogen bromide (addition), computed (gas phase, no zero-point energy; relative to separate molecules; lowest routes found; ±0.6 kcal/mol)

R = ethynyl: Br.C#CCC(=O)OC → C#CCC(O)(Br)OC

| R | barrier relative to R = H (kcal/mol) | reaction energy (kcal/mol) |
|---|---|---|
| dihydroxyboryl | +3.6 | +3.6 |
| H | 0.0 | +4.1 |
| cyclopropyl | -0.9 | +2.1 |
| acetyl | -0.8 | +1.3 |
| fluoromethyl | +0.7 | +2.1 |
| ethynyl | +1.6 | +1.3 |
| propynyl | +2.1 | +3.2 |
(R = H: 16.3 kcal/mol)